Isomers, calculated energies in kJ/mol (electronic energies, gas phase; best shapes found; from a machine-learned potential, ±3 kJ/mol)

| isomer | energy |
|---|---|
| C[NH+]1[BH2-]/C1=C\C/C=N\N | 0 |
| B/C(=C\C/C=N\N)NC | 3 |
| B/C(CC/C=N\N)=N\C | 25 |
| [BH3-]/C(=C\C/C=N\N)[NH+]=C | 110 |